Easiest reactions found, calculated (gas phase, electronic energies; reactants and products apart; ±0.8 kcal/mol)

Start: CC(=O)CPBr.NCCOCS

| product | barrier (kcal/mol) | reaction energy (kcal/mol) |
|---|---|---|
| CC(O)(CPBr)SCOCCN | 38.1 | -9.0 |
| Br.C=P.CC(=O)NCCOCS | 45.4 | 27.8 |